Isomers, calculated energies in kcal/mol (gas phase, no zero-point energy; best shapes found; ±0.5 kcal/mol)

isomer,energy
CC1(C#N)OCCO1,0
C=C(C#N)OCCO,13
CC(=C=N)OCC=O,35
C[C@@]12[C]N[C@@H](CO1)O2,40

isomer,energy
[C-]#CCC(C)O,0
C#CCC(C)[O-],0
CC1C[C-]=CO1,4
[CH-]=C=CC(C)O,4
[CH-]=C1CC(C)O1,20
C#CCC([CH2-])O,27
C#CC[C-](C)O,34